Calculated reactions, lowest barriers found (gas phase, electronic energies; reactants and products apart; machine-learned potential)

reactant: C=C1CC12CN2.COC(=N)OC
product: COC(N)(CC1=CC12CN2)OC
barrier: 49.5 ± 0.9 kcal/mol
reaction energy: -1.2 ± 0.8 kcal/mol

reactant: C=C1CC12CN2.COC(=N)OC
product: C=C1[C@@H](C(N)(OC)OC)[C@@]12CN2
barrier: 66.3 ± 0.8 kcal/mol
reaction energy: -8.8 ± 0.8 kcal/mol

reactant: C=C1CC12CN2.COC(=N)OC
product: COC(=O)NC[C@@]1(C)C[C@]12CN2
barrier: 81.0 ± 0.8 kcal/mol
reaction energy: -65.3 ± 0.8 kcal/mol

reactant: CC[C@@H]1O[C@H]1/C(F)=C\CCl
product: CCC(O)/C=C(F)\C=C\Cl
barrier: 49.5 ± 2.2 kcal/mol
reaction energy: -11.8 ± 0.7 kcal/mol

reactant: CC[C@@H]1O[C@H]1/C(F)=C\CCl
product: CCC(=O)/C=C(/F)CCCl
barrier: 58.0 ± 2.1 kcal/mol
reaction energy: -29.6 ± 0.7 kcal/mol

reactant: CC[C@@H]1O[C@H]1/C(F)=C\CCl
product: CCCC(=O)/C(F)=C\CCl
barrier: 62.0 ± 2.1 kcal/mol
reaction energy: -23.4 ± 0.7 kcal/mol

reactant: CC[C@@H]1O[C@H]1/C(F)=C\CCl
product: CCC(O)/C=C(F)/C=C/Cl
barrier: 64.8 ± 0.7 kcal/mol
reaction energy: -13.8 ± 0.7 kcal/mol

reactant: CC(=O)CCN(C#[NH+])[B-](F)(F)F
product: CC(=O)CCN(B(F)F)C(=N)F
barrier: 32.6 ± 0.9 kcal/mol
reaction energy: 8.4 ± 0.8 kcal/mol

reactant: CC(=O)CCN(C#[NH+])[B-](F)(F)F
product: C=C(C)OC(=N)[N+](=C)[B-](F)(F)F
barrier: 41.5 ± 0.8 kcal/mol
reaction energy: 14.6 ± 0.8 kcal/mol

reactant: CC(=O)CCN(C#[NH+])[B-](F)(F)F
product: C=C=O.CCN(C#[NH+])[B-](F)(F)F
barrier: 98.0 ± 0.9 kcal/mol
reaction energy: 30.1 ± 0.8 kcal/mol

reactant: CC[C@@H](C=O)[C@@H](C)CN
product: CC[C@@H]1[C@@H](C)CN[C@@H]1O
barrier: 29.4 ± 0.6 kcal/mol
reaction energy: -8.4 ± 0.6 kcal/mol

reactant: CC[C@@H](C=O)[C@@H](C)CN
product: C/C=C/N.CC/C=C\O
barrier: 60.0 ± 0.6 kcal/mol
reaction energy: 27.4 ± 0.6 kcal/mol

reactant: CC[C@@H](C=O)[C@@H](C)CN
product: C=C(C)C(C=O)CC.N
barrier: 72.3 ± 0.7 kcal/mol
reaction energy: 12.4 ± 0.6 kcal/mol

reactant: CC[C@@H](C=O)[C@@H](C)CN
product: CC.CC(C=C=O)CN
barrier: 81.3 ± 0.6 kcal/mol
reaction energy: 21.2 ± 0.6 kcal/mol

reactant: CC[C@@H](C=O)[C@@H](C)CN
product: CC[C@H]1CONC[C@@H]1C
barrier: 92.0 ± 2.1 kcal/mol
reaction energy: 29.7 ± 0.6 kcal/mol